Hydrogen shift, calculated (gas phase, no zero-point energy; closed-shell steps only; machine-learned potential)

(barrier, reaction energy; kJ/mol)
- CC1CPOC1=S → C[C@@H]1CP=[O+][C@H]1[S-]: 223 ± 9, 173 ± 9
- CC1CPOC1=S → C[C@@H]1CP=[O+][C@@H]1[S-]: 224 ± 9, 177 ± 9
- CB1CC(C)CO1 → C[BH-]1CC(C)C=[O+]1: 282 ± 2, 173 ± 2
- C=CN1CC(Cl)SC[SiH2]1 → C=C[NH+]1C[C-](Cl)SC[SiH2]1: 301 ± 3, 274 ± 3
- O[C@@]12C[SiH2][C@@H](CN1)C2 → O[C@]12[CH-][C@H](C[NH2+]1)[SiH2]C2: 304 ± 2, 257 ± 3
- CC1=CCC(F)NC1 → CC1=C[CH-]C(F)[NH2+]C1: 305 ± 2, 224 ± 2
- CC#Cc1ccc(N)cc1 → CC#CC1=CCC(=N)C=C1: 340 ± 3, 117 ± 3
- CS(=O)(=O)C#CCc1ccc(N)cc1 → CS(=O)(=O)C#CCC1=CCC(=N)C=C1: 342 ± 4, 112 ± 4
- CC1=C(C(F)Br)OCC1 → CC1=C(C(F)Br)[OH+]C[CH-]1: 343 ± 3, 287 ± 3
- OB(O)C#CCc1ccccc1 → OB(O)C#C/C=C1/C=CC=CC1: 394 ± 4, 99 ± 4
- C#CCc1ccc(Cl)cc1 → C#C/C=C1/C=CC(Cl)=CC1: 403 ± 3, 102 ± 3
- CCC#CCc1ccc(C#N)cc1 → CCC#C/C=C1/C=CC(C#N)=CC1: 411 ± 4, 98 ± 4